Calculated relative energies of isomers, kcal/mol (electronic energies, gas phase; best shapes found; from a machine-learned potential, ±0.6 kcal/mol)

isomer,energy
CC1CSC(C)(C)C1,0.0
CCC1CC(C)(C)S1,13.3
C/C=C/CC(C)(C)S,17.8
C=C(C)CC(S)CC,19.0

isomer,energy
C=C/C=C\C=C/P(C)C,0.0
CC/C=C\C#CP(C)C,8.3
CC/C=C/C#CP(C)C,8.9
CP(C)C=C=CC1CC1,20.9
CP1(CCC2CC2)=C=C1,61.8